Calculated reactions (electronic energies, gas phase; relative to separate molecules)

**C=CC(C)Cl.Cl**

| product | barrier (kJ/mol) | kind |
|---|---|---|
| C[C@H](Cl)[C@H](C)Cl | 153 ± 2 | addition |
| CC(Cl)CCCl | 178 ± 2 | addition |

**[C-]#[N+]CCF**

| product | barrier (kJ/mol) | kind |
|---|---|---|
| N#CCCF | 170 ± 1 | [1,2] shift of a group |
| FCC1C=N1 | 263 ± 1 |  |
| F.[C-]#[N+]C=C | 273 ± 1 | loss of hydrogen fluoride |
| C=C.N#CF | 299 ± 2 | loss of ethylene |
| C#N.C=CF | 318 ± 9 | loss of hydrogen cyanide |